Computed reactions, easiest found (gas phase, no zero-point energy; products apart; from a machine-learned potential, ±0.5 kcal/mol)

C/C(S)=C/C(=O)S

| product | barrier (kcal/mol) | reaction energy (kcal/mol) | kind |
|---|---|---|---|
| CC(=S)/C=C(\O)S | 6.5 | +4.5 | [1,5] hydrogen shift |
| C/C(S)=C/C(O)=S | 30.4 | +2.5 | [1,3] hydrogen shift |
| CC(=S)C=C=O.S | 37.3 | +25.9 | loss of hydrogen sulfide |
| CC(=S)CC(=O)S | 60.7 | +3.9 | [1,3] hydrogen shift |
| CC(S)=C=C(O)S | 72.0 | +37.8 | [1,3] hydrogen shift |